Computed reactions and their energies (gas phase, electronic energies; relative to separate molecules; products apart, ions in contact; closed-shell steps only; ±0.6 kcal/mol)

reaction, reaction energy (kcal/mol)
C=NCC(C)C(=C)C>>C=NCC/C(C)=C/C  0.0
C=NCC(C)C(=C)C>>C=NCC/C(C)=C\C  -0.7
C=NCC(C)C(=C)C>>C=CC(=C)C.C=NC  +21.5
C=NCC(C)C(=C)C>>CC1=C(C)CNCC1  -17.9
C=NCC(C)C(=C)C>>C=C(C)C1CN(C)C1  +11.1
C=NCC(C)C(=C)C>>C=N[C@H]1[C@@H](C)C1(C)C  +3.6
CCC(O)(Cl)Br>>Br.CCC(=O)Cl  +0.6
CCC(O)(Cl)Br>>CCC(=O)Br.Cl  -0.6
CCC(O)(Cl)Br>>Br.C/C=C(\O)Cl  +20.0
CCC(O)(Cl)Br>>Br.C/C=C(/O)Cl  +20.4
CCC(O)(Cl)Br>>C/C=C(\O)Br.Cl  +19.2
CCC(O)(Cl)Br>>C/C=C(/O)Br.Cl  +19.6
CCC(O)(Cl)Br>>CC(O)(Cl)CBr  -2.3
CCC(O)(Cl)Br>>C[C@H](Cl)[C@@H](O)Br  -0.8
N#CCC(C=[OH+])[N+](=O)[O-]>>[NH+]#CCC(C=O)[N+](=O)[O-]  -17.4
N#CCC(C=[OH+])[N+](=O)[O-]>>N#CC/C(=C/O)[N+](=O)O  -17.2
N#CCC(C=[OH+])[N+](=O)[O-]>>O=[N+]1O[C@H]2C=N[C@@H](O)[C@H]21  0.0
C/C=C(/C)C[Si@H]1C[C@]1(C)N>>C/C=C(/C)C[SiH2]CC(C)=N  -21.8
C/C=C(/C)C[Si@H]1C[C@]1(C)N>>C/C=C(/C)C[SiH](C)C(C)=N  -25.3
N[C@H]1OC(=O)[C@@H](O)[C@H]2C[C@H]21>>N=C[C@@H]1C[C@@H]1[C@H](O)C(=O)O  +12.1
N[C@H]1OC(=O)[C@@H](O)[C@H]2C[C@H]21>>N[C@@H](O[C]O)[C@@H]1C[C@@H]1C=O  +55.1
N[C@H]1OC(=O)[C@@H](O)[C@H]2C[C@H]21>>NC(=O)[C@@H]1C[C@@H]1[C@H](O)C=O  +2.0
N[C@H]1OC(=O)[C@@H](O)[C@H]2C[C@H]21>>N[C@@H](O)[C@@H]1C[C@@H]1C(O)=C=O  +41.0
N[C@H]1OC(=O)[C@@H](O)[C@H]2C[C@H]21>>NC(O/C(O)=C/O)C1C=C1  +72.0
N[C@H]1OC(=O)[C@@H](O)[C@H]2C[C@H]21>>NC(OC(=O)C=O)C1CC1  +15.7
C=CCC1CO1.CC(C)COO>>CC(C)COO[C@H](C)C[C@@H]1CO1  -23.3
C=C/N=N/C.CNSS>>CN/N=C\CSSNC  -20.7
C=C/N=N/C.CNSS>>C=C/N=[NH+]/C.CNS[S-]  +15.3
C=C/N=N/C.CNSS>>C/N=N/C(C)S(=S)NC  -10.9
C=CC(=C\C)/C(=C/SC)CC>>C=CC(C=C)=C(CC)CSC  +3.9
C=NC(=S)C=N>>N=CC1=NCS1  -1.8
C=NC(=S)C=N>>C/N=C1/SC1=N  +14.2
C=NC(=S)C=N>>SC1=NCN[C]1  +13.2
CCN(O[SiH3])C(=O)SC>>CCN([SiH2]O)C(=O)SC  -73.5
CCN(O[SiH3])C(=O)SC>>C/C=N/C(=O)SC.O[SiH3]  -20.2
CCN(O[SiH3])C(=O)SC>>C/C=N\C(=O)SC.O[SiH3]  -19.3
CCN(O[SiH3])C(=O)SC>>C=C.CS/C(O)=N/O[SiH3]  +31.4
CCN(O[SiH3])C(=O)SC>>C=C.CSC(=O)NO[SiH3]  +28.0
C=C1COC1S.FC/C=C/CCl>>C[C@]1([C@@H](/C=C\F)CCl)CO[C@@H]1S  -27.3
C=C1COC1S.FC/C=C/CCl>>FCCC(CCl)CC1=C(S)OC1  -25.4
C/N=C(C)\N=C\ONC>>C/N=C(/C)NC=O.C=N  -30.8
C/N=C(C)\N=C\ONC>>CNOC1N=C(C)N1C  +13.7
C/N=C(C)\N=C\ONC>>C/N=C(/C)NC1ON1C  +8.3
C/N=C(C)\N=C\ONC>>C/N=C(C)\N=C\O.C=N  -19.6
C/N=C(C)\N=C\ONC>>C=C(/N=C/ONC)NC  +4.5